Easiest reactions found, calculated (electronic energies, gas phase; relative to separate molecules; products apart, ions in contact; closed-shell steps only; machine-learned potential)

Reactions of CC1=C(F)CN(C)SC1CCl
→ C=NS[C@@H](CCl)[C@@H](C)C(=C)F: Ea = 57.4 ± 0.8 kcal/mol, ΔE = 11.3 ± 0.8 kcal/mol
→ C=C1SN(C)CC(F)=C1C.Cl: Ea = 60.7 ± 0.8 kcal/mol, ΔE = 10.1 ± 0.8 kcal/mol  (loss of hydrogen chloride)
→ CC1=C(F)CN(C)SCC1Cl: Ea = 64.4 ± 0.8 kcal/mol, ΔE = 4.0 ± 0.8 kcal/mol
→ C/N=C\C(F)=C(\C)C(S)CCl: Ea = 70.6 ± 2.1 kcal/mol, ΔE = 6.6 ± 0.8 kcal/mol
→ C/N=C/C(F)=C(/C)C(S)CCl: Ea = 74.0 ± 0.8 kcal/mol, ΔE = 2.9 ± 0.8 kcal/mol
→ C/C(F)=C1/CN(C)SC1CCl: Ea = 110.7 ± 0.8 kcal/mol, ΔE = 1.5 ± 0.8 kcal/mol

---

Reactions of C=CC(F)(Cl)C#N
→ N#C/C(F)=C\CCl: Ea = 51.1 ± 2.1 kcal/mol, ΔE = -5.0 ± 0.5 kcal/mol  ([1,3] shift of a group)
→ C=C=C(Cl)C#N.F: Ea = 79.5 ± 0.5 kcal/mol, ΔE = 21.1 ± 0.5 kcal/mol  (loss of hydrogen fluoride)
→ C#C.N=C=C(F)Cl: Ea = 87.2 ± 0.5 kcal/mol, ΔE = 71.2 ± 0.5 kcal/mol  (loss of acetylene)
→ FC1(Cl)[C]NC=C1: Ea = 88.2 ± 0.5 kcal/mol, ΔE = 32.6 ± 0.5 kcal/mol
→ N=C1C=CC1(F)Cl: Ea = 100.6 ± 0.5 kcal/mol, ΔE = 12.8 ± 0.5 kcal/mol

---

Reactions of C[C@@H](COCS)[C@H](N)Cl
→ CC(C=[NH2+])COCS.[Cl-]: Ea = 19.8 ± 0.7 kcal/mol, ΔE = 14.3 ± 0.6 kcal/mol  (dissociation)
→ C/C(=C/N)COCS.Cl: Ea = 29.3 ± 0.6 kcal/mol, ΔE = 18.4 ± 0.6 kcal/mol  (loss of hydrogen chloride)
→ C=S.C[C@@H](CO)[C@H](N)Cl: Ea = 41.8 ± 0.6 kcal/mol, ΔE = 18.2 ± 0.6 kcal/mol
→ CS.C[C@@H](C=O)[C@H](N)Cl: Ea = 75.6 ± 0.6 kcal/mol, ΔE = 4.7 ± 0.6 kcal/mol  (loss of methanethiol)
→ C/C(=C\N)COCS.Cl: Ea = 76.4 ± 0.6 kcal/mol, ΔE = 17.9 ± 0.6 kcal/mol  (loss of hydrogen chloride)

---

Reactions of CCC(=C=N)PC
→ CC/C(C=N)=P\C: Ea = 45.1 ± 0.5 kcal/mol, ΔE = -8.4 ± 0.5 kcal/mol  ([1,3] hydrogen shift)
→ C=P.CCC#CN: Ea = 51.1 ± 0.5 kcal/mol, ΔE = 43.8 ± 0.5 kcal/mol
→ CCC(C#N)PC: Ea = 65.8 ± 0.5 kcal/mol, ΔE = -24.0 ± 0.5 kcal/mol
→ C.CCC(=P)C#N: Ea = 66.7 ± 0.5 kcal/mol, ΔE = -1.3 ± 0.5 kcal/mol  (loss of methane)
→ C=P.CCC=C=N: Ea = 71.8 ± 0.5 kcal/mol, ΔE = 32.6 ± 0.5 kcal/mol
→ CCC(=P)C(C)=N: Ea = 77.3 ± 0.5 kcal/mol, ΔE = -6.8 ± 0.5 kcal/mol  ([1,3] shift of a group)
→ C.C=C(C#N)PC: Ea = 82.0 ± 0.5 kcal/mol, ΔE = -2.0 ± 0.5 kcal/mol  (loss of methane)

---

Reactions of C=C(F)/C=N/C.CSC(C)(C)F
→ CN/C=C(/F)CCSC(C)(C)F: Ea = 49.4 ± 2.2 kcal/mol, ΔE = -16.6 ± 0.8 kcal/mol  (addition)
→ CN/C=C(/F)CCC(C)(F)SC: Ea = 52.6 ± 0.8 kcal/mol, ΔE = -15.5 ± 0.8 kcal/mol  (addition)

---

Reactions of C[C@@H]1O[C@@H]1[C@@H](O)CO
→ CCC(=O)C(O)CO: Ea = 62.9 ± 2.0 kcal/mol, ΔE = -27.7 ± 0.3 kcal/mol
→ CC(=O)CC(O)CO: Ea = 64.8 ± 0.4 kcal/mol, ΔE = -28.7 ± 0.3 kcal/mol